Computed reactions, easiest found (gas phase, electronic energies; relative to separate molecules; products apart, ions in contact; closed-shell steps only)

From CC/C=C/C(C)(C)Cl
1. CCC(Cl)C=C(C)C; barrier 44.4 ± 0.6 kcal/mol, ΔE = -0.1 ± 0.6 kcal/mol
2. C=C(C)/C=C/CC.Cl; barrier 45.2 ± 0.6 kcal/mol, ΔE = +16.4 ± 0.6 kcal/mol
3. CCC[C@@H]1C[C@]1(C)Cl; barrier 86.6 ± 2.1 kcal/mol, ΔE = +9.0 ± 0.6 kcal/mol

From COC([O-])(/C=C/C(F)(F)F)OC
1. COC(=O)C([CH-]C(F)(F)F)OC; barrier 11.0 ± 0.8 kcal/mol, ΔE = +8.3 ± 0.8 kcal/mol
2. COC1(OC)OC1C=C(F)F.[F-]; barrier 61.2 ± 0.8 kcal/mol, ΔE = +43.4 ± 0.8 kcal/mol

From C=C(BO)CC.ClCOc1cnn[nH]1
1. CC[C@@]1(BO)C[C@@]2(OCCl)C=NN1N2; barrier 31.9 ± 1.0 kcal/mol, ΔE = +16.2 ± 1.0 kcal/mol
2. C=C(CC)B(O)N1N=CC(OCCl)N1; barrier 41.1 ± 1.0 kcal/mol, ΔE = -23.0 ± 1.0 kcal/mol
3. CC[C@@](C)(BO)[C@@H]1N=NN=C1OCCl; barrier 43.8 ± 1.0 kcal/mol, ΔE = -8.3 ± 1.0 kcal/mol

From CCC(F)(Br)C(C)=N
1. Br.C/C=C(\F)C(C)=N; barrier 52.5 ± 0.6 kcal/mol, ΔE = +17.1 ± 0.6 kcal/mol
2. C/C=C(/Br)C(C)=N.F; barrier 68.5 ± 0.6 kcal/mol, ΔE = +15.3 ± 0.6 kcal/mol
3. C=C(N)C(F)(Br)CC; barrier 70.2 ± 0.6 kcal/mol, ΔE = +2.9 ± 0.6 kcal/mol
4. CC#N.CCC(F)Br; barrier 99.9 ± 0.6 kcal/mol, ΔE = +6.7 ± 0.6 kcal/mol
5. C.CCC(F)(Br)C#N; barrier 103.2 ± 0.6 kcal/mol, ΔE = +13.6 ± 0.6 kcal/mol

From CC=C=C(O)F.CNC1ON1C
1. CNC(O)[N+]1(C)/C(=C(\[O-])F)C1C; barrier 18.2 ± 0.8 kcal/mol, ΔE = -61.5 ± 0.9 kcal/mol
2. CC=C=C=O.CNC1ON1C.F; barrier 23.9 ± 0.8 kcal/mol, ΔE = +2.7 ± 0.8 kcal/mol
3. C/C=[C-]\C(O)(F)[NH+](C)C1ON1C; barrier 27.9 ± 0.8 kcal/mol, ΔE = +24.3 ± 0.8 kcal/mol

From FC1=CC2CN12.O=C(O)C1=NS1
1. O=C(O[C@@]1(F)C[C@@H]2CN21)C1=NS1; barrier 18.4 ± 0.8 kcal/mol, ΔE = -34.4 ± 0.8 kcal/mol

From C#C[C@@H](S)[C@@](F)(Br)[C@H](N)C#N
1. C=C1N[C@H](C#N)[C@](F)(Br)[C@@H]1S; barrier 57.4 ± 0.8 kcal/mol, ΔE = -26.9 ± 0.8 kcal/mol

From CB(N)NS
1. C[B-]1([NH3+])NS1; barrier 48.5 ± 0.4 kcal/mol, ΔE = +25.5 ± 0.3 kcal/mol
2. C/[B-]([NH3+])=N\S; barrier 56.0 ± 0.4 kcal/mol, ΔE = +40.8 ± 0.3 kcal/mol
3. C[B-](=N)[NH2+]S; barrier 61.6 ± 0.3 kcal/mol, ΔE = +52.5 ± 0.4 kcal/mol
4. C.NB1NS1; barrier 67.5 ± 0.4 kcal/mol, ΔE = +27.5 ± 0.3 kcal/mol
5. CBN.N=S; barrier 81.5 ± 0.3 kcal/mol, ΔE = +66.7 ± 2.0 kcal/mol
6. CNB(N)S; barrier 97.4 ± 0.4 kcal/mol, ΔE = -18.1 ± 0.3 kcal/mol

From CCOC(C)(S)C(C)=O
1. CCO[C@@]1(C)S[C@@]1(C)O; barrier 32.5 ± 0.6 kcal/mol, ΔE = +3.6 ± 0.6 kcal/mol
2. CC(=O)C(C)=S.CCO; barrier 37.8 ± 0.6 kcal/mol, ΔE = +14.5 ± 0.7 kcal/mol
3. C/C(O)=C(/C)S.CC=O; barrier 57.8 ± 0.6 kcal/mol, ΔE = +15.3 ± 0.6 kcal/mol
4. C=C(S)C(C)=O.CCO; barrier 63.6 ± 0.7 kcal/mol, ΔE = +15.0 ± 0.6 kcal/mol
5. C=C.CC(=O)C(C)(O)S; barrier 70.9 ± 0.7 kcal/mol, ΔE = +14.4 ± 0.6 kcal/mol
6. C[C@]1(O)CCO[C@@]1(C)S; barrier 80.7 ± 0.6 kcal/mol, ΔE = -6.4 ± 0.6 kcal/mol

From CN(C)OC(F)=C=C=S
1. C=NC.O=C(F)C=C=S; barrier 23.1 ± 2.1 kcal/mol, ΔE = -46.5 ± 0.6 kcal/mol
2. CN(C)C(=C=S)C(=O)F; barrier 35.9 ± 2.1 kcal/mol, ΔE = -59.9 ± 0.6 kcal/mol
3. C[N-]O/C(F)=C(\C)C#[S+]; barrier 69.5 ± 0.7 kcal/mol, ΔE = +23.5 ± 0.7 kcal/mol

From C=C(OC#N)OC(C)CN
1. C/C=C\N.CC(=O)OC#N; barrier 36.3 ± 0.7 kcal/mol, ΔE = -10.8 ± 0.7 kcal/mol
2. C=CCN.CC(=O)OC#N; barrier 38.3 ± 0.7 kcal/mol, ΔE = -4.3 ± 0.7 kcal/mol
3. C#COC(C)CN.N=C=O; barrier 42.5 ± 0.7 kcal/mol, ΔE = +15.7 ± 0.7 kcal/mol
4. C/C=C/N.C=C(O)OC#N; barrier 59.8 ± 0.7 kcal/mol, ΔE = +13.9 ± 0.7 kcal/mol
5. C=C(O)OC#N.C=CCN; barrier 61.1 ± 0.7 kcal/mol, ΔE = +20.0 ± 0.7 kcal/mol
6. C#N.C=C=O.CC(=O)CN; barrier 69.7 ± 0.7 kcal/mol, ΔE = +4.8 ± 0.7 kcal/mol
7. C=C1OC(=N)C(C)(CN)O1; barrier 74.4 ± 0.7 kcal/mol, ΔE = -28.5 ± 0.7 kcal/mol

From C/C=C\OC(C)(F)N=N
1. C/C(F)=N/NC(C)C=O; barrier 31.2 ± 0.6 kcal/mol, ΔE = -15.9 ± 0.6 kcal/mol
2. C/C(F)=N\NC(C)C=O; barrier 44.3 ± 0.7 kcal/mol, ΔE = -12.4 ± 0.6 kcal/mol
3. C/C(F)=N/N.CC=C=O; barrier 56.8 ± 0.7 kcal/mol, ΔE = +3.5 ± 0.6 kcal/mol
4. C=C(F)N=N.CCC=O; barrier 59.1 ± 0.6 kcal/mol, ΔE = +18.9 ± 0.6 kcal/mol
5. CC[C@@H]1N=N[C@@](C)(F)O1; barrier 62.4 ± 0.7 kcal/mol, ΔE = -27.7 ± 0.6 kcal/mol
6. C=C(N=N)O/C=C\C.F; barrier 65.9 ± 0.6 kcal/mol, ΔE = +20.8 ± 0.6 kcal/mol